[R]COC(=O)CC(C)C: computed barriers for 5 substituents R (gas phase, electronic energies; products apart; closed-shell steps only; lowest routes found; machine-learned potential)

R = chloromethyl: CC(C)CC(=O)OCCCl → CC(C)C=C=O.OCCCl

| R | barrier (kcal/mol) | reaction energy (kcal/mol) |
|---|---|---|
| H | 77.2 ± 0.3 | +42.4 ± 0.3 |
| fluoro | 76.2 ± 0.6 | +40.4 ± 0.6 |
| silyl | 76.5 ± 0.6 | +43.0 ± 0.6 |
| methoxycarbonyl | 79.0 ± 0.5 | +38.9 ± 0.5 |
| chloromethyl | 77.3 ± 0.7 | +40.0 ± 0.7 |